Computed reactions, easiest found (electronic energies, gas phase; reactants and products apart; ±0.9 kcal/mol)

reactant: C/N=C1\OC1Cl.FC1=CCO[C]1
product: CN=C=O.FC1=CCO/C1=C/Cl
reaction energy: -85.1 kcal/mol
barrier: 2.7 kcal/mol